Reactions found by calculation (electronic energies, gas phase; products apart, ions in contact; closed-shell steps only)

reactant: CC[O:1][CH:2](C(=S)OC)[SH:3]
product: CC[OH:1].COC(=S)[CH:2]=[S:3]
bonds: broken O1-C2, S3-H4; formed O1-H4
reaction energy: +16.7 ± 0.6 kcal/mol
barrier: 39.3 ± 0.6 kcal/mol

reactant: CCOC([SH:1])[C:2](OC)=[S:3]
product: CCO[C@@H]1[S:1][C@@:2]1(OC)[SH:3]
bonds: broken S1-H4; formed S1-C2, S3-H4
reaction energy: +13.6 ± 0.6 kcal/mol
barrier: 39.6 ± 0.6 kcal/mol

reactant: COC([CH:3](S)[O:2][CH2:1]C)=[S:4]
product: CO/C(=[CH:3]/S)[SH:4].C[CH:1]=[O:2]
bonds: broken C1-H5, O2-C3; formed S4-H5
reaction energy: +20.4 ± 0.6 kcal/mol
barrier: 54.1 ± 0.6 kcal/mol

reactant: CCO[CH:1](S)C(OC)=[S:2]
product: CCO/[C:1](S)=C(\OC)[SH:2]
bonds: broken C1-H3; formed S2-H3
reaction energy: +16.6 ± 0.6 kcal/mol
barrier: 64.2 ± 0.6 kcal/mol

reactant: COC(=S)C(S)[O:3][CH2:2][CH3:1]
product: COC(=S)C(S)[OH:3].[CH2:1]=[CH2:2]
bonds: broken C1-H4, C2-O3; formed O3-H4
reaction energy: +16.8 ± 0.6 kcal/mol
barrier: 71.3 ± 0.6 kcal/mol

reactant: CO[C:2](C(S)OC[CH3:1])=[S:3]
product: CO[C@@:2]1([SH:3])[C@@H](S)OC[CH2:1]1
bonds: broken C1-H4; formed C1-C2, S3-H4
reaction energy: -1.0 ± 0.6 kcal/mol
barrier: 73.8 ± 0.7 kcal/mol

reactant: CCC/[C:2](O[BH:1]C)=[CH:3]\C
product: CCC[C@H:2]1O[B:1](C)[C@@H:3]1C
bonds: broken B1-H4; formed B1-C3, C2-H4
reaction energy: -7.1 ± 0.6 kcal/mol
barrier: 52.2 ± 0.6 kcal/mol

reactant: CBO/C(=[CH:1]/C)[CH2:2][CH2:3][CH3:4]
product: CBOC([CH2:1]C)=[CH2:2].[CH2:3]=[CH2:4]
bonds: broken C2-C3, C4-H5; formed C1-H5
reaction energy: +26.6 ± 0.6 kcal/mol
barrier: 60.7 ± 0.6 kcal/mol

reactant: CBO/C(=C/[CH3:1])[CH2:2][CH2:3]C
product: CBOC(C=[CH2:1])=[CH2:2].C[CH3:3]
bonds: broken C1-H4, C2-C3; formed C3-H4
reaction energy: +21.8 ± 0.6 kcal/mol
barrier: 80.8 ± 2.1 kcal/mol

reactant: CBO/[C:1](CC[CH3:3])=[CH:2]/C
product: CBO[C:1]1([CH2:2]C)CC[CH2:3]1
bonds: broken C3-H4; formed C1-C3, C2-H4
reaction energy: +3.2 ± 0.6 kcal/mol
barrier: 105.9 ± 0.7 kcal/mol

reactant: CC(C)[C@H]1C[CH2:1][C@H:2]1[OH:3]
product: CC(C)C1C[CH:1]=[CH:2]1.[OH2:3]
bonds: broken C1-H4, C2-O3; formed O3-H4
reaction energy: +17.1 ± 0.3 kcal/mol
barrier: 75.9 ± 0.3 kcal/mol

reactant: CC(C)[C@H]1C[CH2:1][C@H:2]1[OH:3]
product: CC(C)C(C[CH3:1])[CH:2]=[O:3]
bonds: broken C1-C2, O3-H4; formed C1-H4
reaction energy: -13.1 ± 0.3 kcal/mol
barrier: 76.3 ± 0.3 kcal/mol

reactant: CC(C)[C@H:2]1CC[C@H:1]1[OH:3]
product: CC(C)[CH2:2]CC[CH:1]=[O:3]
bonds: broken C1-C2, O3-H4; formed C2-H4
reaction energy: -12.6 ± 0.3 kcal/mol
barrier: 76.9 ± 0.3 kcal/mol

reactant: C[CH2:3][C@@H:1]1CC[C@H:2]1[CH:4]1CC[CH2:5]1
product: C/[CH:3]=[CH:1]/CC/[CH:2]=[CH:4]/CC[CH3:5]
bonds: broken C1-C2, C3-H6, C4-C5; formed C5-H6
reaction energy: -8.1 ± 0.4 kcal/mol
barrier: 78.2 ± 2.0 kcal/mol

reactant: CC[C@@H]1CC[C@H]1C1[CH2:1][CH2:2][CH2:3]1
product: CC[C@@H]1CC[C@H]1[C@@H]([CH3:1])[CH:3]=[CH2:2]
bonds: broken C1-C2, C3-H4; formed C1-H4
reaction energy: -4.8 ± 0.4 kcal/mol
barrier: 78.5 ± 2.0 kcal/mol

reactant: CC[C@@H:2]1[CH2:1]C[C@H:3]1C1CCC1
product: CC/[CH:2]=[C:3](/C[CH3:1])C1CCC1
bonds: broken C1-C2, C3-H4; formed C1-H4
reaction energy: -3.0 ± 0.4 kcal/mol
barrier: 81.2 ± 0.4 kcal/mol

reactant: C[CH2:3][C@@H:1]1CC[C@H:2]1C1CCC1
product: C/[CH:3]=[CH:1]/CC[CH2:2]C1CCC1
bonds: broken C1-C2, C3-H4; formed C2-H4
reaction energy: -3.3 ± 0.4 kcal/mol
barrier: 96.5 ± 0.4 kcal/mol

reactant: CONC(SN)C([OH:1])=[C:2]=C=N
product: CONC(SN)C(=[O:1])[CH:2]=C=N
bonds: broken O1-H3; formed C2-H3
reaction energy: -21.0 ± 0.8 kcal/mol
barrier: 35.2 ± 0.8 kcal/mol

reactant: CONC(SN)C(=C=C=[NH:2])[OH:1]
product: CONC(SN)C(C#C[NH2:2])=[O:1]
bonds: broken O1-H3; formed N2-H3
reaction energy: -4.9 ± 0.8 kcal/mol
barrier: 42.5 ± 0.8 kcal/mol

reactant: C[O:1][NH:2][CH:3](C(O)=C=C=N)[S:4]N
product: C[O-:1].N=C=C=C(O)[CH:3]=[NH:2].[NH2+]=[S:4]
bonds: broken O1-N2, C3-S4
reaction energy: +41.4 ± 2.1 kcal/mol
barrier: 51.2 ± 2.1 kcal/mol

reactant: C[O:1][NH:2][CH:3](SN)C(O)=C=C=N
product: C[OH:1].N=C=C=C(O)[C:3](SN)=[NH:2]
bonds: broken O1-N2, C3-H4; formed O1-H4
reaction energy: -29.0 ± 0.8 kcal/mol
barrier: 56.9 ± 0.8 kcal/mol

reactant: C([C@@H:2]1CC[C@@H:1]1c1ccnc[cH:3]1)#[CH:4]
product: C1=[CH:2]CC/[CH:1]=C2/C=CN=C[CH:3]2[CH:4]=1
bonds: broken C1-C2; formed C3-C4
reaction energy: +11.2 ± 0.8 kcal/mol
barrier: 36.4 ± 0.8 kcal/mol

reactant: c1c([C@H]2CC[C@H]2[C:3]#[CH:4])[cH:2]cn[cH:1]1
product: C1=N[C@@H:1]2C=C3[C@H]4CC[C@H]4[C:3](=[CH:4]2)[C@@H:2]13
bonds: formed C1-C4, C2-C3
reaction energy: +45.0 ± 0.8 kcal/mol
barrier: 69.2 ± 0.8 kcal/mol

reactant: FC(F)(F)[C@@H]1CC[C@H:1]1[CH2:2][NH2:3]
product: FC(F)(F)C1CC[C:1]1=[CH2:2].[NH3:3]
bonds: broken C1-H4, C2-N3; formed N3-H4
reaction energy: +16.9 ± 0.7 kcal/mol
barrier: 69.6 ± 0.7 kcal/mol

reactant: NC[C@@H:3]1[CH2:2][CH2:1][C@H:4]1C(F)(F)F
product: NC/[CH:3]=[CH:4]/C(F)(F)F.[CH2:1]=[CH2:2]
bonds: broken C1-C4, C2-C3
reaction energy: +27.1 ± 0.7 kcal/mol
barrier: 71.2 ± 2.1 kcal/mol

reactant: NC[C@@H]1CC[C@H:1]1[C:2](F)(F)[F:3]
product: NCC1CC[C:1]1=[C:2](F)F.[FH:3]
bonds: broken C1-H4, C2-F3; formed F3-H4
reaction energy: +34.4 ± 0.7 kcal/mol
barrier: 75.4 ± 0.7 kcal/mol

reactant: FC(F)(F)[C@@H]1CC[C@H:1]1[CH2:2][NH2:3]
product: FC(F)(F)C1CC[CH2:1]1.[CH2:2]=[NH:3]
bonds: broken C1-C2, N3-H4; formed C1-H4
reaction energy: +24.0 ± 0.7 kcal/mol
barrier: 107.1 ± 0.7 kcal/mol

reactant: CCCCN(O)C([NH2:1])=[S:2]
product: CCCCN(O)C(=[NH:1])[SH:2]
bonds: broken N1-H3; formed S2-H3
reaction energy: +14.5 ± 0.6 kcal/mol
barrier: 44.4 ± 0.7 kcal/mol

reactant: CC[CH2:1][CH2:2][N:3](O)C(N)=[S:4]
product: CC[CH:1]=[CH2:2].N/C(=[N:3]\O)[SH:4]
bonds: broken C1-H5, C2-N3; formed S4-H5
reaction energy: +28.3 ± 0.6 kcal/mol
barrier: 50.7 ± 0.6 kcal/mol

reactant: CCC[CH2:1][N:2](C(N)=S)[OH:3]
product: CCC/[CH:1]=[N:2]/C(N)=S.[OH2:3]
bonds: broken C1-H4, N2-O3; formed O3-H4
reaction energy: -22.2 ± 0.6 kcal/mol
barrier: 69.7 ± 0.6 kcal/mol